Calculated relative energies of isomers, kcal/mol (gas phase, electronic energies; best shapes found)

BCCC(=C)CN < BCC1(CN)CC1 < BCC1(CC)CN1
0.0, 5.2 ± 0.5, 7.2 ± 0.5

FCC1CN=NN1 < FCC1CN=[NH+][N-]1 < N=NNC/C=C/F < FCC1C=[NH+][N-]N1
0.0, 15.0 ± 0.5, 18.5 ± 0.5, 31.7 ± 0.5

CC1CCC(=O)N1 < O=C1CCCCN1 < CC1CCC(O)=N1 < C=CCCC(N)=O < N=C1CCCCO1 < OC1=CCCCN1 < C=CCCC(=N)O < C=CCNC(=C)O
0.0, 1.6 ± 0.5, 11.7 ± 0.5, 15.9 ± 0.5, 20.8 ± 0.5, 23.9 ± 0.5, 27.4 ± 0.5, 44.9 ± 0.5

CC(=C=O)COC(C)CC#N < C[C@H]1CO[C@@]2(C)CC2=NC1=O < CC(=C=O)COC1(C)CC1=N
0.0, 19.3 ± 0.8, 41.7 ± 0.8

CC/N=C(\N)C(=O)OC < CC/N=C(/N)C(=O)OC < CCN(OC)C(N)=C=O < CON1CCC([O-])C1=[NH2+]
0.0, 3.1 ± 0.6, 74.9 ± 0.6, 76.0 ± 0.6

OB(O)N1CCN=N1 < [N-]=[N+]=CCNB(O)O < C/C=N\N=N\B(O)O < OB(O)[N+]1=CCN[N-]1 < OB(O)[N+]1=CC[N-]N1
0.0, 9.7 ± 0.6, 30.2 ± 0.6, 38.2 ± 0.6, 64.2 ± 2.1